Isomers, calculated energies in kcal/mol (gas phase, no zero-point energy; best shapes found; machine-learned potential, ±0.6 kcal/mol)

isomer,energy
C=CCC(C)CC(=O)NC=O,0.0
NC(=O)CC1C=COCCC1,4.9
C=CCC(CC=O)CC(N)=O,5.9
N=C1CC(CC=O)CCCO1,13.5

isomer,energy
CC(F)CC=N,0.0
CC(F)/C=C\N,0.9
N[C@H]1C[C@H](F)C1,10.9

isomer,energy
O=C(F)/C=C/Cl,0.0
FC1=CC(Cl)O1,40.5
FC1(Cl)C=CO1,40.8
FC1=[O+][C-](Cl)C1,77.7

isomer,energy
CC(=O)C(C)=C=C[SiH3],0.0
C=CC(=C)/C(O)=C\[SiH3],4.1
C=C1/C(=C\[SiH3])OC1C,11.7
CC1=C(C=[SiH2])OC1C,30.4

isomer,energy
CC#CC(CC=O)CS(C)(=O)=O,0.0
CC(=O)C1=S(C)(=O)CC1CC=O,16.0
CC#CC(C=S(C)(=O)O)CC=O,44.5

isomer,energy
C=C1CCOC(C)=N1,0.0
CC1=CCOC(C)=N1,0.2
C=C1N=C(C)CCO1,7.4
C=C1CCOC(=C)N1,13.8
C=C=NC(C)CC=O,26.4

isomer,energy
CC1=CCC(Cl)C(=O)N1,0.0
CC1=NC(=O)C(Cl)CC1,8.3
CC1=CCC(Cl)C(O)=N1,11.7
C/C(=C/CCCl)N=C=O,12.9
CC1=CCC(Cl)=C(O)N1,17.8
CC(=N)/C=C\C(Cl)C=O,35.7
CC1=[NH+]C([O-])=C(Cl)CC1,37.5
C=C/C(C)=[NH+]\C([O-])=C\Cl,60.4

isomer,energy
C[C@H]1[C@H](N)C(C)(C)P1Br,0.0
C=C(C)[C@@H](N)[C@H](C)PBr,12.1
C[C@H](PBr)[C@@H]1NC1(C)C,18.5

isomer,energy
CB(C)OCCCC#N,0.0
CBOCC(C)CC#N,9.2
C[BH-](C)[O+]1CC1CC#N,69.0

isomer,energy
C=C1C(=O)C1(P)C#N,0.0
CC#COC(=P)C#N,9.7
C=C=C1OC1(P)C#N,20.8